Easiest reactions found, calculated (electronic energies, gas phase; reactants and products apart; from a machine-learned potential, ±0.7 kcal/mol)

product, barrier, reaction energy (kcal/mol)

# C=CC(N)(Cl)Cl.CC(C)=NC=O
CC1(C)CC(C(N)(Cl)Cl)OC=N1	22.2	-30.6  ([4+2] cycloaddition)
CC1(C)N=COCC1C(N)(Cl)Cl	31.8	-23.9  ([4+2] cycloaddition)
C=C(C)N(C=O)CCC(N)(Cl)Cl	35.3	-25.9  (addition)
# CCCC(N)CCOC#N
C=CC(N)CCC.N=C=O	34.6	-7.3  (loss of isocyanic acid)
C=CC(N)CCC.N#CO	52.3	17.4
CCCC1CCO[C]NN1	80.3	42.7
CCCC=N.CCOC#N	101.8	16.8